Calculated reactions (gas phase, no zero-point energy; relative to separate molecules)

reaction, barrier (kcal/mol)
CC[C@@]12CC1=C(C)[C@H](C)C2=O >> CC[C@H]1C=C=C(C)[C@H](C)C1=O  47.2 ± 2.0
CC/C(C)=N/C.CSC(=O)C=S >> C=NC(C)(CC)SCC(=O)SC  17.4 ± 0.9
OC(O)(Cl)C1CN1 >> NCC(Cl)C(=O)O  19.1 ± 0.5
OC(O)(Cl)C1CN1 >> Cl.O=C(O)C1CN1  20.1 ± 0.5
OC(O)(Cl)C1CN1 >> O.O=C(Cl)C1CN1  47.5 ± 0.5
C1=C2CP12.CC/C=C(\Cl)Br >> CC[C@H]1[C@@]2(C=PC2)[C@]1(Cl)Br  11.0 ± 2.1
C1=C2CP12.CC/C=C(\Cl)Br >> CCC[C@@](Cl)(Br)[C@@H]1C2=CP21  21.7 ± 0.7